Lowest calculated barriers found (gas phase, no zero-point energy; reactants and products apart; from a machine-learned potential)

reaction, barrier, reaction energy (kcal/mol)
C[C@@]1(F)CO[C@@]12CO2 >> C[C@@]1(F)CO[C@@H]1C=O  54.9 ± 0.6  -15.4 ± 0.6
C[C@@]1(F)CO[C@@]12CO2 >> CC1(F)COCC1=O  55.7 ± 0.6  -34.6 ± 0.6
C[C@@]1(F)CO[C@@]12CO2 >> CC1(F)COC(=O)C1  57.9 ± 2.1  -59.6 ± 0.6
C[C@@]1(F)CO[C@@]12CO2 >> C=C(C)F.O=C1CO1  63.8 ± 0.6  +2.4 ± 0.6
C[C@@]1(F)CO[C@@]12CO2 >> C/C(F)=C1\CO1.C=O  71.4 ± 0.6  +29.3 ± 0.6
COC1C[SiH2]1.O=C1NC1O >> CO[C@@H]1C[Si@H]1O[C@@H]1N[C@H]1O  28.3 ± 0.7  -45.8 ± 0.7
CC/C(N)=N\N.N#CP1C2=CC21 >> CC[C@@](N)([N-]N)[C@H]1C2=[P+](C#N)[C@H]21  32.1 ± 2.2  +27.2 ± 2.2
CN1C=C(C(=O)Br)O1 >> C/N=C/C(=O)C(=O)Br  19.2 ± 0.6  -49.9 ± 0.6
CN1C=C(C(=O)Br)O1 >> CN1[C]C(C(=O)Br)O1  65.9 ± 0.6  +28.4 ± 0.6